Calculated reactions (electronic energies, gas phase; products apart; closed-shell steps only)

C/[CH:1]=C1\C[N:2]1[C:3](C)=[NH:4] → C[C:3]#[N:4].C[CH2:1]C1=[N:2]C1 (fragmentation): broken N2–C3, N4–H5; formed C1–H5; activation energy 39.2 ± 0.6 kcal/mol; ΔE = 2.7 ± 0.6 kcal/mol

C/C=[C:1]1\[CH2:2][N:3]1C(C)=[NH:4] → CC=[C:1]=[CH:2]/[N:3]=C(/C)[NH2:4] (rearrangement): broken C1–N3, C2–H5; formed N4–H5; activation energy 64.0 ± 0.6 kcal/mol; ΔE = -12.1 ± 0.6 kcal/mol

C/[CH:1]=C1\C[N:2]1[C:3](=N)[CH3:4] → C[CH2:1]C1=[N:2]C1.N=[C:3]=[CH2:4] (fragmentation): broken N2–C3, C4–H5; formed C1–H5; activation energy 67.5 ± 0.6 kcal/mol; ΔE = 30.6 ± 0.6 kcal/mol

C/C=C1\C[N:1]1[C:2](C)=[NH:3] → C/C=C1\C[NH:1]1.C[C:2]#[N:3] (fragmentation): broken N1–C2, N3–H4; formed N1–H4; activation energy 83.8 ± 0.6 kcal/mol; ΔE = 9.5 ± 0.6 kcal/mol

CC(N1C/[C:2]1=[CH:1]\C)=[NH:3] → CC1=[N:3][C:2]2([CH2:1]C)CN12 (rearrangement): broken N3–H4; formed C1–H4, C2–N3; activation energy 93.5 ± 0.6 kcal/mol; ΔE = 4.9 ± 0.6 kcal/mol

* * *

C/C(C=[C:1]=O)=C(\CO)[CH:2](Cl)[CH3:3] → CC(=C/[C:1](=O)[CH3:3])/C(CO)=[CH:2]/Cl ([1,5] shift of a group): broken C2–C3; formed C1–C3; activation energy 62.2 ± 0.8 kcal/mol; ΔE = -2.7 ± 0.8 kcal/mol

C/C(C=[C:1]=O)=[C:2](\CO)[CH:3](C)Cl → CC1=C[C:1](=O)[C@@:3](C)(Cl)[C@H:2]1CO (rearrangement): broken C3–H4; formed C1–C3, C2–H4; activation energy 74.9 ± 0.8 kcal/mol; ΔE = -27.1 ± 0.8 kcal/mol

C/C(C=[C:1]=O)=[C:2](\CO)C(Cl)[CH3:3] → CC1=C[C:1](=O)[CH2:3][C@H](Cl)[C@H:2]1CO (rearrangement): broken C3–H4; formed C1–C3, C2–H4; activation energy 84.1 ± 0.8 kcal/mol; ΔE = -27.6 ± 0.8 kcal/mol

* * *

C(=N/[OH:1])/[CH:2]1C[O:3]1 → C(/N=[O:1])=[CH:2]/C[OH:3] (rearrangement): broken O1–H4, C2–O3; formed O3–H4; activation energy 33.5 ± 0.4 kcal/mol; ΔE = 2.7 ± 0.4 kcal/mol

C(=N/[OH:1])/[CH:2]1O[CH2:3]1 → C(/N=[O:1])=[CH:2]\O[CH3:3] (rearrangement): broken O1–H4, C2–C3; formed C3–H4; activation energy 65.0 ± 0.4 kcal/mol; ΔE = 5.8 ± 0.4 kcal/mol

* * *

C/[C:1](F)=C1\[NH:2][N:3]1C → C[C:1]1(F)C(=[NH:2])[N:3]1C ([1,3] shift of a group): broken N2–N3; formed C1–N3; activation energy 22.0 ± 2.1 kcal/mol; ΔE = -28.6 ± 0.5 kcal/mol

C/[C:1](F)=C1\NN1[CH3:2] → C[CH:1](F)C1=[N+]([CH2-:2])N1 ([1,4] hydrogen shift): broken C2–H3; formed C1–H3; activation energy 60.9 ± 0.5 kcal/mol; ΔE = 38.0 ± 0.5 kcal/mol